Addition: 10 computed examples (gas phase, electronic energies; relative to separate molecules; closed-shell steps only)

barrier, reaction energy in kcal/mol
C#CCC1=CC1.C=P | C#CCC1(P=C)CC1 | 14.8 ± 0.6 | -52.6 ± 0.6
N=CCC(=N)F.NN1[C@H]2N[C@]21P | N=C(F)C[C@@H](N)NN1[C@H]2N[C@]21P | 46.5 ± 0.9 | -26.4 ± 0.8
CC(C)(C)C1=CC1.O=CO | CC(C)(C)[C@H]1C[C@@H]1OC=O | 48.9 ± 0.4 | -36.6 ± 0.4
C=CO.FCC1=CC1 | C[C@H](O)[C@@H]1C/C1=C\F | 36.7 ± 0.6 | -39.8 ± 0.6
FC(F)(F)OC1=CC1.N | [NH3+]C1C[C-]1OC(F)(F)F | 31.7 ± 0.6 | 21.8 ± 0.7
ClC1=CC1.Oc1ccccc1 | O=C1C=CC=C[C@H]1[C@@H]1C[C@H]1Cl | 25.0 ± 0.8 | -32.0 ± 0.8
C#N.CN(C)C1=CC1 | C=NC1(N(C)C)C=C1 | 42.1 ± 0.6 | -0.4 ± 0.6
Clc1ccc(C2=CC2)cc1.O=CO | O=C(O)[C@@]1(Cl)C=C[C@H](C2=CC2)C=C1 | 64.2 ± 0.9 | 14.9 ± 0.9
C#[N+][O-].CN(C)C1=CC1 | C[N+](C)(/C=N\[O-])C1=CC1 | 18.9 ± 0.7 | 13.8 ± 0.7
CCO.C[Si](C)(C)C1=CC1 | CCOC1([Si](C)(C)C)CC1 | 43.1 ± 0.7 | -33.7 ± 0.7